Isomers by computed energy, kJ/mol (electronic energies, gas phase; best shapes found; machine-learned potential, ±2 kJ/mol)

C[C@@H]1C[C@@](C)(N)CCP1  0
CCPC(C)CC(C)=N  67
CC(=N)CCPC(C)C  74
C[C@@H]1[CH-][C@@](C)([NH3+])CCP1  321
C=C(C)PCC[C-](C)[NH3+]  358

SCC1=NCCN1  0
C=C(S)/N=C/CN  99
NCC/N=C1/CS1  115
NCC/N=C\C=S  119
NCCN=C=CS  144